Computed reactions, easiest found (gas phase, no zero-point energy; closed-shell steps only)

CCC1CCNOC1
1. CCC(CO)CC=N; activation energy 59.8 ± 2.1 kcal/mol   reaction energy -24.0 ± 0.6 kcal/mol
2. CCC(C=O)CCN; activation energy 60.0 ± 2.1 kcal/mol   reaction energy -30.1 ± 0.6 kcal/mol
3. CCC1CC[NH+]([O-])C1; activation energy 61.4 ± 2.1 kcal/mol   reaction energy +14.2 ± 0.6 kcal/mol  ([1,2] shift of a group)
4. CCC1[CH-]C[NH2+]OC1; activation energy 77.9 ± 0.6 kcal/mol   reaction energy +73.7 ± 0.6 kcal/mol  (hydrogen shift)
5. CC[C@H]1CO[C@H](N)C1; activation energy 82.0 ± 0.6 kcal/mol   reaction energy -33.9 ± 0.6 kcal/mol
6. CC[C@H]1CCN[C@@H]1O; activation energy 97.2 ± 0.6 kcal/mol   reaction energy -35.9 ± 0.6 kcal/mol